Computed reactions and their energies (gas phase, electronic energies; reactants and products apart; closed-shell steps only; ±2 kJ/mol)

reactant: C=C1C[NH:2][BH:1]1.N#[C:3][F:4]
product: C=C(C[NH:2][C:3]#N)[BH:1][F:4]
bonds: broken B1–N2, C3–F4; formed B1–F4, N2–C3
reaction energy: -245 kJ/mol

reactant: C=C1CN[BH:1]1.F[C:3]#[N:2]
product: C=C1CN[B:1]1/[N:2]=[CH:3]/F
bonds: broken B1–H4; formed B1–N2, H4–C3
reaction energy: -230 kJ/mol

reactant: C=[C:1]1CN[BH:2]1.F[C:4]#[N:3]
product: C=[C:1]1CN[BH:2][N:3]=[C:4]1F
bonds: broken C1–B2; formed C1–C4, B2–N3
reaction energy: -315 kJ/mol

reactant: C=C1B[NH:1]C1.F[C:3]#[N:2]
product: C=C1B[N:1]([C:3](F)=[NH:2])C1
bonds: broken N1–H4; formed N1–C3, H4–N2
reaction energy: -167 kJ/mol

* * *

reactant: C=N[C@H](N)[C@:1](N)([CH3:2])[O:3][SiH3]
product: C=NC(N)[C:1](N)=[CH2:2].[SiH3][OH:3]
bonds: broken C1–O3, C2–H4; formed O3–H4
reaction energy: +77 kJ/mol

reactant: C=N[C@H](N)[C@@:1](C)([NH2:2])[O:3][SiH3]
product: C=NC(N)[C:1](C)=[NH:2].[SiH3][OH:3]
bonds: broken C1–O3, N2–H4; formed O3–H4
reaction energy: +64 kJ/mol

reactant: C[C@:3](O[SiH3])([C@@H:2](N)N=[CH2:1])[NH2:4]
product: C[C:3](O[SiH3])=[NH:4].N/[CH:2]=N\[CH3:1]
bonds: broken C2–C3, N4–H5; formed C1–H5
reaction energy: +13 kJ/mol

reactant: C=N[C@@H]([C@@](C)(N)O[SiH3:2])[NH2:1]
product: C=N[C@H]1[C@@](C)(N)O[SiH2:2][NH:1]1.[H:3][H:4]
bonds: broken N1–H3, Si2–H4; formed N1–Si2, H3–H4
reaction energy: +5 kJ/mol

reactant: C[C@](O[SiH3])([C@@H](N)[N:2]=[CH2:1])[NH2:3]
product: C[C@]1(O[SiH3])[C@@H](N)[NH:2][CH2:1][NH:3]1
bonds: broken N3–H4; formed C1–N3, N2–H4
reaction energy: -29 kJ/mol

reactant: C=[N:1][C@@H:2]([C@@](C)(N)O[SiH3])[NH2:3]
product: C=[NH:1].CC(N)(O[SiH3])[CH:2]=[NH:3]
bonds: broken N1–C2, N3–H4; formed N1–H4
reaction energy: +82 kJ/mol

* * *

reactant: C/[C:4](Cl)=C(\O)[O:3][CH2:2][CH3:1]
product: C[CH:4](Cl)C(O)=[O:3].[CH2:1]=[CH2:2]
bonds: broken C1–H5, C2–O3; formed C4–H5
reaction energy: -33 kJ/mol

reactant: CC[O:1]/[C:2](=C(/C)Cl)[OH:3]
product: CC(Cl)=[C:2]=[O:3].CC[OH:1]
bonds: broken O1–C2, O3–H4; formed O1–H4
reaction energy: +83 kJ/mol

reactant: C[CH2:1][O:2]/C(O)=[C:3](/C)Cl
product: C[CH2:1][C:3](C)(Cl)C(O)=[O:2]
bonds: broken C1–O2; formed C1–C3
reaction energy: -153 kJ/mol

reactant: C/C(Cl)=C(\O)[O:3][CH2:2][CH3:1]
product: CC(Cl)=C(O)[OH:3].[CH2:1]=[CH2:2]
bonds: broken C1–H4, C2–O3; formed O3–H4
reaction energy: +56 kJ/mol

reactant: CCO/C(O)=[C:1](/[CH3:2])[Cl:3]
product: CCOC(O)=[C:1]=[CH2:2].[ClH:3]
bonds: broken C1–Cl3, C2–H4; formed Cl3–H4
reaction energy: +140 kJ/mol

* * *

reactant: CO[C:1]#C[C:2](=O)[CH:3](C)[OH:4]
product: CO[CH:1]=C=[C:2]=O.C[CH:3]=[O:4]
bonds: broken C2–C3, O4–H5; formed C1–H5
reaction energy: +10 kJ/mol

reactant: CO[C:1]#C[C:2](=O)[CH:3](O)[CH3:4]
product: CO[CH:1]=C=[C:2]=O.O[CH:3]=[CH2:4]
bonds: broken C2–C3, C4–H5; formed C1–H5
reaction energy: +49 kJ/mol

reactant: CO[C:1]#[C:2]C(=O)C(C)[OH:3]
product: CO/[CH:1]=[C:2]1\C(=O)C(C)[O:3]1
bonds: broken O3–H4; formed C1–H4, C2–O3
reaction energy: -47 kJ/mol

reactant: COC#CC(=[O:1])[CH:2](C)O
product: COC#C/C([OH:1])=[C:2](/C)O
bonds: broken C2–H3; formed O1–H3
reaction energy: +35 kJ/mol

reactant: CO[C:1]#[C:2]C(=O)C(C)[OH:3]
product: CO[C:1]1=[CH:2]C(=O)C(C)[O:3]1
bonds: broken O3–H4; formed C1–O3, C2–H4
reaction energy: -201 kJ/mol

reactant: COC#CC(=O)[CH:1]([CH3:2])[OH:3]
product: COC#CC(=O)[CH:1]=[O:3].[CH4:2]
bonds: broken C1–C2, O3–H4; formed C2–H4
reaction energy: +80 kJ/mol

* * *

reactant: NS[C:1]#CN=C(N)[NH2:2]
product: NS[CH:1]=C=NC(N)=[NH:2]
bonds: broken N2–H3; formed C1–H3
reaction energy: -1 kJ/mol

reactant: NC(N)=N[C:3]#C[S:2][NH2:1]
product: NC(N)=N[C:3](=C=[S:2])[NH2:1]
bonds: broken N1–S2; formed N1–C3
reaction energy: -55 kJ/mol

reactant: NC(N)=N[C:2]#CS[NH2:1]
product: NC(N)=N/[CH:2]=[C-]\[S+]=[NH:1]
bonds: broken N1–H3; formed C2–H3
reaction energy: +83 kJ/mol

* * *

reactant: CC1=N[CH2:1][CH2:2][NH:3][CH2:4]1
product: CC(N=[CH2:1])=[CH2:4].[CH2:2]=[NH:3]
bonds: broken C1–C2, N3–C4
reaction energy: +163 kJ/mol

reactant: CC1=N[CH2:1]C[NH:2]C1
product: CC1=N[CH-:1]C[NH2+:2]C1
bonds: broken C1–H3; formed N2–H3
reaction energy: +237 kJ/mol

reactant: C[C:1]1=N[CH2:2][CH2:3][NH:4]C1
product: C[CH:1](C[N:4]=[CH2:3])N=[CH2:2]
bonds: broken C2–C3, N4–H5; formed C1–H5
reaction energy: +83 kJ/mol

reactant: C[C:1]1=[N:2]CC[NH:3]C1
product: C[C:1]12C[N:3]1CC[NH:2]2
bonds: broken N3–H4; formed C1–N3, N2–H4
reaction energy: +69 kJ/mol

reactant: CC1=N[CH2:1][CH2:2][NH:3]C1
product: C/C(C[N:3]=[CH2:2])=N/[CH3:1]
bonds: broken C1–C2, N3–H4; formed C1–H4
reaction energy: +84 kJ/mol